Lowest calculated barriers found (electronic energies, gas phase; products apart; closed-shell steps only)

reaction, barrier, reaction energy (kcal/mol)
O=C(OCC1CO1)OC[N+](=O)[O-]>>C=O.O=NOC(=O)OCC1CO1,53.3 ± 0.8,19.6 ± 0.8
O=C(OCC1CO1)OC[N+](=O)[O-]>>O=NOCOC(=O)OCC1CO1,61.4 ± 0.8,-2.7 ± 0.8
C=CCCOC(=O)OCC(=O)OC>>C=CC=C.COC(=O)COC(=O)O,49.6 ± 0.5,11.5 ± 0.5
CN(C)COC(=O)OCOc1ccccc1>>CN(C)C=O.O=COCOc1ccccc1,69.7 ± 1.2,4.7 ± 1.1
COC(=O)OCCN>>COC1(O)NCCO1,48.0 ± 0.6,11.6 ± 0.6
COC(=O)OCCN>>C=CN.COC(=O)O,52.5 ± 0.6,10.8 ± 0.6
COC(=O)OCCN>>COC(=O)NCCO,52.7 ± 0.6,-4.4 ± 0.6
COC(=O)OCCN>>CO.O=C1NCCO1,52.9 ± 0.6,7.7 ± 0.6
COC(=O)OCCN>>C=COC(=O)OC.N,72.4 ± 0.6,15.6 ± 0.6
COC(=O)OCCN>>C=N.COC(=O)OC,84.0 ± 2.1,24.3 ± 0.6
COC(=O)OCCN>>CO[C@@]1(O)OC[C@@H]1N,95.1 ± 0.6,26.6 ± 0.6
COC(=O)OCCN>>COC(=O)OCC=N.[H][H],108.3 ± 0.6,32.4 ± 0.6